Computed reactions and their energies (gas phase, no zero-point energy; reactants and products apart; closed-shell steps only; from a machine-learned potential, ±3 kJ/mol)

reaction, reaction energy (kJ/mol)
C=CC(=C=O)C=N>>N=CC1=CCC1=O  +11
C=CC(=C=O)C=N>>C=CC1=CNC1=O  +30
C=CC(=C=O)C=N>>C#N.CC=C=C=O  +108
C=CC(=C=O)C=N>>C=CC(=C=N)C=O  +17
C=CC(=C=O)C=N>>C#N.C=CC#CO  +179
C/C(=N\c1c[nH]cc1C)ON>>CC1=C(/N=C(\C)ON)CN=C1  +39
C/C(=N\c1c[nH]cc1C)ON>>C=C(/N=C1\CNC=C1C)ON  +99
C/C(=N\c1c[nH]cc1C)ON>>C[C@@]1(ON)N=C2[CH-][NH+]=C[C@]21C  +300
NCC1CO1.NN>>NCC(O)CNN  -140
C=[N+](C)[O-].NC(=O)C1CO1>>CN(O)CNC(=O)C1CO1  -75
C=[N+](C)[O-].NC(=O)C1CO1>>CN1CO[C@@](N)([C@H]2CO2)O1  -17
C=[N+](C)[O-].NC(=O)C1CO1>>CN1COC(=N)C(O)CO1  -93
C=[N+](C)[O-].NC(=O)C1CO1>>C=[N+](C)OC(CO)C(=N)[O-]  +54
C=[N+](C)[O-].NC(=O)C1CO1>>C=NC.NC1(C2CO2)OO1  +198
CC(C)(Cl)C(=O)CO>>C=C(C)C(=O)CO.Cl  +70
CC(C)(Cl)C(=O)CO>>CC(C)(Cl)C1(O)CO1  +75
CC(C)(Cl)C(=O)CO>>CC(C)(Cl)/C(O)=C\O  +61
CC(C)(Cl)C(=O)CO>>CC(C)(CO)C(=O)Cl  -24
C=CC=C.c1csc(C2CO2)c1>>C1=CC[C@@H]2SC([C@H]3CO3)=C[C@@H]2C1  -94
C=CC=C.c1csc(C2CO2)c1>>C1=CC[C@@]2([C@@H]3CO3)SC=C[C@H]2C1  -93